Computed reactions and their energies (gas phase, no zero-point energy; relative to separate molecules; products apart, ions in contact)

{"reactant": "CC1=CCCNS1", "reactions_kcal_mol": [{"product": "C=CC(C)=S.C=N", "reaction_energy": 29.5, "error": 0.5, "type": "retro-[4+2] cycloaddition"}, {"product": "CC(=S)CCC=N", "reaction_energy": 4.1, "error": 0.5}, {"product": "C=CC(C)SN=C", "reaction_energy": 19.7, "error": 0.5}, {"product": "C=C/C=C(/C)SN", "reaction_energy": 12.5, "error": 0.5}, {"product": "C=C[C-](C)/[S+]=N\\C", "reaction_energy": 36.0, "error": 0.5}]}

{"reactant": "CC1=C2C(C=C(O)N2O)C1", "reactions_kcal_mol": [{"product": "C=C(C)c1ccc(O)n1O", "reaction_energy": -33.1, "error": 0.7, "type": "ring opening"}, {"product": "C=C1CC2C=C(O)N=C12.O", "reaction_energy": -29.9, "error": 0.7, "type": "loss of water"}, {"product": "CC1=C2N=C(O)[C@H](O)[C@@H]2C1", "reaction_energy": -43.4, "error": 0.7, "type": "[1,3] shift of a group"}]}

{"reactant": "NC1(F)COC1", "reactions_kcal_mol": [{"product": "F.N=C1COC1", "reaction_energy": 16.4, "error": 0.4, "type": "loss of hydrogen fluoride"}, {"product": "F.NC1=COC1", "reaction_energy": 25.0, "error": 0.4, "type": "loss of hydrogen fluoride"}, {"product": "[NH3+]C1(F)[CH-]OC1", "reaction_energy": 80.7, "error": 0.4, "type": "[1,3] hydrogen shift"}, {"product": "[CH2-][OH+]CC(=N)F", "reaction_energy": 76.6, "error": 0.4}, {"product": "COCC(=N)F", "reaction_energy": -6.8, "error": 0.4}]}

{"reactant": "C/N=C/C(=N)F.CN/C(N)=C/Cl", "reactions_kcal_mol": [{"product": "C/[NH+]=C/C(=N)F.CN/C([NH-])=C/Cl", "reaction_energy": 35.5, "error": 2.2, "type": "hydrogen transfer between molecules"}]}

{"reactant": "C/C(CC(C)N)=N\\N", "reactions_kcal_mol": [{"product": "C=C(C)NN.CC=N", "reaction_energy": 30.8, "error": 0.6}, {"product": "C[C@H]1C[C@@](C)(NN)N1", "reaction_energy": 15.7, "error": 0.6}, {"product": "C/C=C/C(C)=N/N.N", "reaction_energy": 13.0, "error": 0.6, "type": "loss of ammonia"}, {"product": "C/C(=C\\C(C)N)NN", "reaction_energy": 13.9, "error": 0.6, "type": "[1,3] hydrogen shift"}, {"product": "C=CC/C(C)=N/N.N", "reaction_energy": 18.2, "error": 0.6, "type": "loss of ammonia"}, {"product": "C.C/C(CC=N)=N\\N", "reaction_energy": 17.0, "error": 0.6, "type": "loss of methane"}, {"product": "CC(C)=NN.CC=N", "reaction_energy": 19.0, "error": 0.6}]}

{"reactant": "C#CNC(=C=CBr)C=C=C", "reactions_kcal_mol": [{"product": "C=C=CC1=[NH+][C-]=C/C1=C/Br", "reaction_energy": -6.8, "error": 0.7, "type": "ring closure (ring of 5)"}]}

{"reactant": "C=C/N=C/C.S=C1C=C(Br)N1", "reactions_kcal_mol": [{"product": "CC=[N+]=CCC1(Br)C=C([S-])N1", "reaction_energy": 3.0, "error": 0.8, "type": "addition"}, {"product": "C=CN(CC)C1C(=S)N=C1Br", "reaction_energy": -21.4, "error": 0.8, "type": "addition"}, {"product": "CC1/N=C/CC(=S)/C=C(/Br)N1", "reaction_energy": -33.9, "error": 0.8}]}

{"reactant": "CCCC(=O)F.CN=C=NS", "reactions_kcal_mol": [{"product": "CC/C=C(\\F)O/C(=N\\S)NC", "reaction_energy": 2.8, "error": 0.8, "type": "addition"}, {"product": "CC/C=C(\\F)O/C(=N\\C)NS", "reaction_energy": 7.6, "error": 0.8, "type": "addition"}, {"product": "CCCC(O)(F)SN=C=NC", "reaction_energy": -5.9, "error": 0.8, "type": "addition"}, {"product": "CCCC(O)(F)/C(N=S)=N/C", "reaction_energy": 12.2, "error": 2.1, "type": "addition"}, {"product": "CCCC(O)(F)/C(N=S)=N\\C", "reaction_energy": 19.5, "error": 2.1, "type": "addition"}, {"product": "CCCC(F)O/C(N=S)=N/C", "reaction_energy": 17.6, "error": 2.1, "type": "addition"}, {"product": "C=N/C(=N\\S)C(O)(F)CCC", "reaction_energy": -5.4, "error": 0.8, "type": "addition"}]}

{"reactant": "ONC1=CCNC1", "reactions_kcal_mol": [{"product": "[O-]/[NH+]=C1\\CCNC1", "reaction_energy": -1.9, "error": 0.5, "type": "[1,4] hydrogen shift"}, {"product": "O/N=C1/CCNC1", "reaction_energy": -14.7, "error": 0.5, "type": "[1,3] hydrogen shift"}, {"product": "ONC12CCN1C2", "reaction_energy": 27.0, "error": 0.5}, {"product": "C=NC/C=C/NO", "reaction_energy": 13.8, "error": 0.5}]}

{"reactant": "CC(O)=C=N", "reactions_kcal_mol": [{"product": "CC([O-])=C=[NH2+]", "reaction_energy": 7.0, "error": 0.3, "type": "[1,4] hydrogen shift"}, {"product": "CC(=O)C=N", "reaction_energy": -25.3, "error": 0.4, "type": "[1,3] hydrogen shift"}, {"product": "CC(=O)C#N.[H][H]", "reaction_energy": -2.6, "error": 0.4, "type": "loss of hydrogen"}, {"product": "C=C(O)C=N", "reaction_energy": -21.4, "error": 0.3, "type": "[1,3] hydrogen shift"}, {"product": "CC1(O)C=N1", "reaction_energy": 6.2, "error": 0.4}, {"product": "C=C(O)C#N.[H][H]", "reaction_energy": 5.5, "error": 0.3, "type": "loss of hydrogen"}, {"product": "CC=O.[C-]#[NH+]", "reaction_energy": 3.0, "error": 0.4, "type": "loss of acetaldehyde"}]}

{"reactant": "C/C(S)=C(\\S)SCP", "reactions_kcal_mol": [{"product": "C=P.CC(S)C(=S)S", "reaction_energy": 19.9, "error": 0.6}, {"product": "C/C(S)=C(\\[S-])[SH+]CP", "reaction_energy": 32.2, "error": 0.6, "type": "[1,3] hydrogen shift"}, {"product": "CC(=S)C(=S)S.CP", "reaction_energy": 13.4, "error": 0.6}, {"product": "C=P.CC(S)=C(S)S", "reaction_energy": 25.1, "error": 0.6}]}

{"reactant": "NOC1(Cl)CCCO1", "reactions_kcal_mol": [{"product": "Cl.NOC1=CCCO1", "reaction_energy": 23.6, "error": 0.6, "type": "loss of hydrogen chloride"}, {"product": "NCl.O=C1CCCO1", "reaction_energy": -14.3, "error": 0.6}, {"product": "NCCCOC(=O)Cl", "reaction_energy": -41.1, "error": 0.6}, {"product": "ClC1=CCCO1.NO", "reaction_energy": 27.0, "error": 0.6}, {"product": "C=CCC(O)(Cl)ON", "reaction_energy": 5.9, "error": 0.6}, {"product": "NO/C(Cl)=C/CCO", "reaction_energy": 21.1, "error": 0.6}, {"product": "NO/C(Cl)=C\\CCO", "reaction_energy": 21.4, "error": 0.6}]}